Calculated reactions (gas phase, no zero-point energy; machine-learned potential)

reaction, barrier (kcal/mol)
CC(=O)OC(Cl)CC[O-] >> CC(=O)O[C-](Cl)CCO  15.2 ± 0.6
CC(=O)OC(Cl)CC[O-] >> CC(=O)[O-].ClC1CCO1  25.9 ± 0.6
CC(=O)OC(Cl)CC[O-] >> CC(=O)O/C=C/CO.[Cl-]  30.8 ± 0.6
CC(=O)OC(Cl)CC[O-] >> CC(=O)[O-].OC/C=C/Cl  33.9 ± 0.6
CC(=O)OC(Cl)CC[O-] >> CC(=O)O/C=C\CO.[Cl-]  38.4 ± 0.6
CC(=O)OC(Cl)CC[O-] >> CC(=O)OC(Cl)C[CH-]O  59.8 ± 0.6
[O-]CCCCl >> C1COC1.[Cl-]  10.3 ± 0.3
[O-]CCCCl >> C=C.C=O.[Cl-]  15.0 ± 0.3
[O-]CCCCl >> OCC[CH-]Cl  17.3 ± 0.4
[O-]CCCCl >> C=CCO.[Cl-]  31.2 ± 0.3
[O-]CCCCl >> O[CH-]CCCl  57.9 ± 0.4
Nc1ccc(C(Cl)CC[O-])cc1 >> Nc1c[c-]c(C(Cl)CCO)cc1  12.3 ± 0.8
Nc1ccc(C(Cl)CC[O-])cc1 >> Nc1ccc(C2CCO2)cc1.[Cl-]  13.6 ± 0.8
Nc1ccc(C(Cl)CC[O-])cc1 >> C=Cc1ccc(N)cc1.C=O.[Cl-]  14.8 ± 0.8
Nc1ccc(C(Cl)CC[O-])cc1 >> Nc1ccc([C-](Cl)CCO)cc1  15.6 ± 0.8
Nc1ccc(C(Cl)CC[O-])cc1 >> NC1=C[C@@H]2OCC[C@H](Cl)C2=C[CH-]1  17.9 ± 0.8
Nc1ccc(C(Cl)CC[O-])cc1 >> Nc1ccc(/C=C/CO)cc1.[Cl-]  34.0 ± 0.8
Nc1ccc(C(Cl)CC[O-])cc1 >> Nc1ccc(/C=C\CO)cc1.[Cl-]  39.8 ± 0.8
Nc1ccc(C(Cl)CC[O-])cc1 >> Nc1ccc(OCC[CH-]Cl)cc1  47.6 ± 0.9
Nc1ccc(C(Cl)CC[O-])cc1 >> Nc1ccc(C(Cl)C[CH-]O)cc1  62.1 ± 0.8
N#CC(Cl)CC[O-] >> N#C[C-](Cl)CCO  3.3 ± 0.5
N#CC(Cl)CC[O-] >> N#CC1CCO1.[Cl-]  9.9 ± 0.5
N#CC(Cl)CC[O-] >> C=CC#N.C=O.[Cl-]  19.1 ± 0.5
N#CC(Cl)CC[O-] >> N#C/C=C/CO.[Cl-]  30.9 ± 0.5
N#CC(Cl)CC[O-] >> C1CO1.N#C[CH-]Cl  45.9 ± 0.5
CP(C)C(Cl)CC[O-] >> [CH2-]P(C)C(Cl)CCO  7.2 ± 0.6
CP(C)C(Cl)CC[O-] >> CP(C)[C-](Cl)CCO  9.8 ± 0.6
CP(C)C(Cl)CC[O-] >> CP(C)C1CCO1.[Cl-]  12.9 ± 0.6
CP(C)C(Cl)CC[O-] >> C=CP(C)C.C=O.[Cl-]  16.0 ± 0.6
CP(C)C(Cl)CC[O-] >> CP(C)/C=C/CO.[Cl-]  32.5 ± 0.6
CP(C)C(Cl)CC[O-] >> CP(C)OCC[CH-]Cl  33.7 ± 0.6
N#Cc1ccc(C(Cl)CC[O-])cc1 >> N#Cc1c[c-]c(C(Cl)CCO)cc1  9.1 ± 0.9
N#Cc1ccc(C(Cl)CC[O-])cc1 >> N#Cc1ccc([C-](Cl)CCO)cc1  10.2 ± 0.9
N#Cc1ccc(C(Cl)CC[O-])cc1 >> N#Cc1ccc(C2CCO2)cc1.[Cl-]  11.7 ± 0.9
N#Cc1ccc(C(Cl)CC[O-])cc1 >> C=Cc1ccc(C#N)cc1.C=O.[Cl-]  16.5 ± 0.9
N#Cc1ccc(C(Cl)CC[O-])cc1 >> N#Cc1ccc(/C=C/CO)cc1.[Cl-]  35.3 ± 0.9
N#Cc1ccc(C(Cl)CC[O-])cc1 >> N#Cc1ccc(C(Cl)C[CH-]O)cc1  63.2 ± 0.9
N#Cc1ccc(C(Cl)CC[O-])cc1 >> N#CC1=C[C@@H]2C(=CC[C@H]2O)C=C1.[Cl-]  69.3 ± 0.9